Isomers by computed energy, eV (gas phase, no zero-point energy; best shapes found)

C[C@@H](O)[C@H]1S[Si@@H]1F  0.00
CC(O)C(=S)[SiH2]F  0.78 ± 0.02
O[C@@H]1C[C@@]1(S)[SiH2]F  1.22 ± 0.02
C[C@@H]1O[C@@]1(S)[SiH2]F  1.42 ± 0.02
CC(O)/C(S)=[SiH]\F  1.83 ± 0.02

---

O=CO/C=C(\F)C(=O)Cl  0.00
O=CO/C=C(/F)C(=O)Cl  0.18 ± 0.03
O=C[C@H]1O[C@]1(F)C(=O)Cl  0.90 ± 0.03
O=C[C@@H]1O[C@]1(F)C(=O)Cl  0.91 ± 0.03
O=CC1OC(F)=C(Cl)O1  1.57 ± 0.03
O=C(Cl)[C@@]1(F)O[C@@H]2O[C@@H]21  1.75 ± 0.03
F[C@]12O[C@@]1(Cl)O[C@@H]1O[C@@H]12  1.95 ± 0.03
O=C(Cl)C1(F)[CH-][O+]=CO1  2.18 ± 0.03

---

CC=C=CC(=O)Cl  0.00
C#CC(C)C(=O)Cl  0.25 ± 0.02
C#C/C(C)=C(/O)Cl  0.79 ± 0.02
CC1=C=COC1Cl  2.25 ± 0.02

---

O=C=CC/C=C\CO  0.00
C#CO[C@@H]1C[C@@H]1CO  1.92 ± 0.01
[C]1COC[C@H]2C[C@H]2O1  2.79 ± 0.01

---

CC(C)(Cl)C1(C=O)CCCS1  0.00
CCCSC(=O)/C(C)=C(/C)Cl  0.37 ± 0.03
CCCSC(=C=O)C(C)(C)Cl  0.68 ± 0.03